Isomers by computed energy, kJ/mol (electronic energies, gas phase; best shapes found)

isomer,energy
CP(C)(=O)/C=C/CO,0
CP(C)(O)=C/C=C/O,129 ± 2
CP(C)(O)=CC1CO1,182 ± 2

---

isomer,energy
C/C(=C\Br)N[SiH2]CCN,0
C/C(CBr)=N\[SiH2]CCN,8 ± 3
C/C(=[C-]\Br)[NH2+][SiH2]CCN,279 ± 3

---

isomer,energy
CC1C=CC(=N)C1,0
CC(C)/C=C\C#N,5 ± 2
CC1(C)CC1C#N,25 ± 2
C[C@@H]1C[C@H]1C=C=N,150 ± 2
CC(C)C=C=C=N,171 ± 2

---

isomer,energy
COC(=O)[C@@H]1CCC(=N)[C@@H]1N,0
COC(=O)C(CN)CCC#N,2 ± 3
CO/C(O)=C(/CN)CCC#N,94 ± 3
CO/C(O)=C(\CN)CCC#N,114 ± 3
COC(=O)C(CN)CC=C=N,119 ± 3

---

isomer,energy
CP(C)(=O)C(CN)CN=O,0
CP(C)C(CN)C[N+](=O)[O-],155 ± 3
CP(C)C(CN)CON=O,166 ± 3

---

isomer,energy
C=C(C=O)C/C=C/C,0
C=C(C=O)C/C=C\C,4 ± 1
C=C/C=C/C(C)=C\O,14 ± 1
C/C=C/CC(C)=C=O,15 ± 1
C=C[C@@H]1C[C@@]1(C)C=O,26 ± 1
C=C=CC/C(C)=C/O,96 ± 1